Easiest reactions found, calculated (gas phase, electronic energies; relative to separate molecules; products apart, ions in contact; closed-shell steps only; machine-learned potential)

Reactions of NCN1CC1Cl
* NC/N=C/CCl, barrier 2.39 ± 0.02 eV, ΔE -0.65 ± 0.02 eV
* C=NC(Cl)CN, barrier 2.48 ± 0.02 eV, ΔE -0.65 ± 0.02 eV
* C/C(Cl)=N/CN, barrier 2.63 ± 0.09 eV, ΔE -1.12 ± 0.02 eV
* CC(Cl)/N=C/N, barrier 2.76 ± 0.09 eV, ΔE -1.33 ± 0.02 eV
* C=N.ClC1CN1, barrier 2.84 ± 0.02 eV, ΔE 0.92 ± 0.02 eV
* NC[NH+]1C=C1.[Cl-], barrier 3.15 ± 0.02 eV, ΔE 1.90 ± 0.02 eV

Reactions of C=CC(C)ONC(C)=O
* CC1=NOC(C)CCO1, barrier 2.45 ± 0.03 eV, ΔE -0.01 ± 0.03 eV
* C.C=CC(C)ON=C=O, barrier 3.55 ± 0.03 eV, ΔE 1.07 ± 0.03 eV

Reactions of C=C=C(C=C=N)C(=O)NC
* C=C/C(=C\C#N)C(=O)NC, barrier 1.52 ± 0.03 eV, ΔE -1.56 ± 0.03 eV
* CNC(=O)C1=C(C)C1C#N, barrier 1.77 ± 0.03 eV, ΔE -0.41 ± 0.03 eV
* C#C/C(C=C=N)=C(\O)NC, barrier 2.23 ± 0.03 eV, ΔE 0.95 ± 0.03 eV
* C=C=C1CC(=N)N(C)C1=O, barrier 2.55 ± 0.03 eV, ΔE -1.42 ± 0.03 eV
* C=C=C1C=C(N)N(C)C1=O, barrier 2.78 ± 0.03 eV, ΔE -1.01 ± 0.03 eV
* C=C=C(/C=C/[NH-])C(=O)[NH+]=C, barrier 2.82 ± 0.09 eV, ΔE 1.97 ± 0.09 eV
* C=C=CC=C=N.CN=C=O, barrier 3.38 ± 0.03 eV, ΔE 0.92 ± 0.03 eV

Reactions of CC1=C(C#CS)CCC1(N)N
* CC1=C(C=C=S)CCC1(N)N, barrier 1.85 ± 0.03 eV, ΔE -0.58 ± 0.03 eV
* C=C1C(=C=CS)CCC1(N)N, barrier 2.13 ± 0.03 eV, ΔE 0.20 ± 0.03 eV
* CC1=C(N)CC=C1C#CS.N, barrier 2.51 ± 0.03 eV, ΔE 0.59 ± 0.03 eV
* NC1(N)CC[C@@]2(C#CS)C[C@@H]12, barrier 3.09 ± 0.09 eV, ΔE 0.51 ± 0.03 eV
* C[C@@]12N[C@]1(N)CC[C@H]2C#CS, barrier 3.47 ± 0.03 eV, ΔE 0.68 ± 0.03 eV

Reactions of CN(CO)CO.CP(C)CON
* CN(CO)CON.CP(C)CO, barrier 2.70 ± 0.09 eV, ΔE -0.07 ± 0.04 eV

Reactions of ClC1=CCOC1Cl
* Cl.Clc1ccoc1, barrier 1.48 ± 0.02 eV, ΔE 0.09 ± 0.02 eV
* ClC1=COCC1Cl, barrier 1.71 ± 0.02 eV, ΔE 0.07 ± 0.02 eV

Reactions of C=C=C1CSN=NC1S
* C=C=C1CSC1S.N#N, barrier 0.83 ± 0.03 eV, ΔE -1.76 ± 0.03 eV
* C=C=C1CSN=[NH+]C1[S-], barrier 1.36 ± 0.03 eV, ΔE 0.82 ± 0.03 eV
* CC1=C2CSN=NC2S1, barrier 2.45 ± 0.09 eV, ΔE -0.65 ± 0.03 eV

Reactions of CC1CSN1N
* CC(C[S-])N=[NH2+], barrier 1.24 ± 0.09 eV, ΔE 0.45 ± 0.02 eV

Reactions of C#CPC1(Br)CC=C1OC
* COC1=C(Br)CC1C=C=P, barrier 1.28 ± 0.03 eV, ΔE -0.04 ± 0.03 eV
* C#CP/C(Br)=C(\C=C)OC, barrier 1.51 ± 0.03 eV, ΔE -0.07 ± 0.03 eV
* C#CP1[C@@]2(Br)CC[C@@]12OC, barrier 2.34 ± 0.03 eV, ΔE 0.07 ± 0.03 eV
* Br.C#CPC1=CC=C1OC, barrier 2.76 ± 0.09 eV, ΔE 2.38 ± 0.03 eV

Reactions of C/C(=N/S)OC(=O)CN
* CC1=NSC(O)(CN)O1, barrier 1.67 ± 0.03 eV, ΔE -0.22 ± 0.03 eV
* C=C=NS.NCC(=O)O, barrier 2.10 ± 0.03 eV, ΔE 1.30 ± 0.03 eV
* CC(=O)NS.NC=C=O, barrier 2.87 ± 0.03 eV, ΔE 1.19 ± 0.03 eV
* C=C(NS)OC(=O)CN, barrier 3.11 ± 0.03 eV, ΔE 0.54 ± 0.03 eV

Reactions of CO[C@@H](Cl)/C(F)=C1/C=C[C@H]1O
* COC(Cl)C(F)=C=C/C=C/O, barrier 1.43 ± 0.03 eV, ΔE 0.21 ± 0.03 eV
* C=O.O[C@@H]1C=C[C@H]1/C(F)=C/Cl, barrier 2.54 ± 0.03 eV, ΔE 0.65 ± 0.03 eV
* COC(Cl)/C(F)=C/C=C\C=O, barrier 3.31 ± 0.03 eV, ΔE -0.92 ± 0.03 eV
* C=C/C(C=O)=C(\F)C(Cl)OC, barrier 3.32 ± 0.03 eV, ΔE -0.74 ± 0.03 eV

Reactions of CCOC(=O)P.O=c1oscc1O
* CCO[C@@](O)(P)[C@@H]1SOC(=O)C1=O, barrier 1.48 ± 0.04 eV, ΔE 0.38 ± 0.04 eV
* CCOC(=P)OC1(O)OSC=C1O, barrier 1.70 ± 0.04 eV, ΔE 1.24 ± 0.04 eV
* CCOC(=P)O[C@@H]1SOC(=O)[C@H]1O, barrier 2.12 ± 0.04 eV, ΔE 0.92 ± 0.04 eV